Isomers, calculated energies in kcal/mol (gas phase, no zero-point energy; best shapes found; ±0.4 kcal/mol)

C[C@H]1CO[C@H]2CC[C@]1(C)O2 < C/C=C(\C)C(C)COC=O < C[C@H]1CO[C@@H]2O[C@@]1(C)[C@H]2C < C=C[C@]1(C)OCC[C@H]1CO < C=C[C@]1(C)OCOC[C@@H]1C < C=C/C(C)=C(/C)COCO
0.0, 7.9, 20.5, 22.7, 23.1, 33.2

C[C@H]1C=C(Cl)[C@@](C)(C#N)C1 < CC(=N)C1=C(Cl)C=C(C)C1 < C[C@H]1C=C(Cl)[C@]2(CC2=N)C1
0.0, 6.1, 37.9